Computed reactant, transition state and product (electronic energies, gas phase; ±0.8 kcal/mol)

C=C=C1O[C@H](C)C[C@@H](O)N1C → C=C/C(=N\C)OC(C)CC=O

24
reactant, positions in Å
C -2.951 -0.995 1.610
C -1.796 -0.664 1.090
C -0.634 -0.321 0.579
O 0.326 0.242 1.386
C 1.125 1.250 0.731
C 0.271 2.435 0.328
C 1.883 0.609 -0.441
C 1.207 -0.693 -0.863
O 1.699 -1.817 -0.153
N -0.228 -0.519 -0.749
C -1.033 -1.473 -1.490
H -3.092 -1.931 2.138
H -3.812 -0.341 1.536
H 1.820 1.552 1.511
H -0.424 2.157 -0.463
H -0.292 2.801 1.185
H 0.909 3.237 -0.039
H 2.916 0.389 -0.179
H 1.888 1.296 -1.288
H 1.421 -0.910 -1.907
H 1.560 -1.644 0.784
H -0.961 -2.483 -1.075
H -0.697 -1.483 -2.524
H -2.074 -1.159 -1.463

24
transition state, 30.4 kcal/mol above the reactant
C -2.039 -1.928 1.886
C -1.051 -1.355 1.219
C -0.721 -0.135 0.588
O -0.048 0.743 1.316
C 0.998 1.492 0.630
C 0.421 2.671 -0.129
C 1.852 0.536 -0.212
C 1.071 -0.667 -0.753
O 1.161 -1.789 -0.061
N -0.503 -0.130 -0.734
C -1.320 -1.066 -1.506
H -1.940 -2.942 2.246
H -2.968 -1.412 2.090
H 1.584 1.866 1.466
H -0.130 2.350 -1.006
H -0.239 3.244 0.521
H 1.239 3.320 -0.441
H 2.670 0.137 0.385
H 2.275 1.102 -1.043
H 1.193 -0.804 -1.831
H 0.108 -1.826 0.747
H -1.099 -2.104 -1.252
H -1.111 -0.898 -2.559
H -2.374 -0.872 -1.320

24
product, -15.6 kcal/mol relative to the reactant
C -2.596 -1.442 1.691
C -1.310 -1.112 1.810
C -0.543 -0.385 0.777
O 0.278 0.504 1.380
C 1.183 1.284 0.573
C 0.449 2.382 -0.178
C 2.124 0.429 -0.273
C 1.639 -0.064 -1.612
O 1.953 -1.140 -2.070
N -0.551 -0.505 -0.483
C -1.289 -1.546 -1.163
H -3.112 -1.948 2.494
H -3.167 -1.199 0.806
H 1.796 1.753 1.342
H -0.221 1.980 -0.930
H -0.129 2.976 0.527
H 1.173 3.038 -0.662
H 2.477 -0.427 0.301
H 3.000 1.052 -0.488
H 1.070 0.656 -2.218
H -0.771 -1.325 2.723
H -1.587 -2.371 -0.515
H -0.652 -1.930 -1.960
H -2.183 -1.127 -1.627

Changing bonds at start, saddle and product (Å; atoms numbered as listed): C8-N10 1.45, 1.66, 2.50; O9-H21 0.96, 1.33, 5.52; C2-H21 3.51, 1.34, 1.08